Calculated relative energies of isomers, kcal/mol (gas phase, electronic energies; best shapes found; machine-learned potential)

C[C@]12C=NSC[C@@H]1C2  0
C=C1CC1(C)/C=N/S  2 ± 2
C=NSCC1=C(C)C1  19 ± 2
C=C1CC1(C)CN=S  21 ± 2

CNN1[C@H]2C[C@H]2NC[C@H]1C  0
CNN(C(C)C=N)C1CC1  6 ± 1
CNN1[C-](C)C[NH2+][C@@H]2C[C@@H]21  77 ± 1